Computed reactions, easiest found (gas phase, no zero-point energy; products apart; closed-shell steps only; machine-learned potential, ±2 kJ/mol)

Reactions of CC(=O)C(=O)COc1ccccc1

| product | barrier (kJ/mol) | reaction energy (kJ/mol) | kind |
|---|---|---|---|
| CC(=O)/C(O)=C\Oc1ccccc1 | 303 | 3 | [1,3] hydrogen shift |
| CC(=O)C(=O)C=O.c1ccccc1 | 449 | 59 |  |

* * *

Reactions of CC(=O)C(=O)Cc1ccco1

| product | barrier (kJ/mol) | reaction energy (kJ/mol) | kind |
|---|---|---|---|
| CC1(O)O/C1=C/c1ccco1 | 212 | 127 |  |
| CC(=O)/C(O)=C\c1ccco1 | 294 | 12 | [1,3] hydrogen shift |
| C=C1O[C@@H]2C=CO[C@H]2CC1=O | 296 | 103 |  |
| CC(=O)/C(O)=C/c1ccco1 | 300 | -20 | [1,3] hydrogen shift |
| C=C(O)C(=O)Cc1ccco1 | 301 | 18 | [1,3] hydrogen shift |
| CC(=O)C(=O)C=C=C/C=C\O | 355 | 145 |  |
| O=C1C[C@@H]2C=C[C@@H](CC1=O)O2 | 377 | 239 |  |
| C=C=CC(=O)CC(=O)C(C)=O | 385 | 103 |  |

* * *

Reactions of C#CCC(=O)C(=O)C[SiH3]

| product | barrier (kJ/mol) | reaction energy (kJ/mol) | kind |
|---|---|---|---|
| C#CCC1O[SiH2]CC1=O | 196 | -139 |  |
| O=C(C[SiH3])c1ccco1 | 239 | -151 |  |
| C=C1CC(=O)C(=O)C[SiH2]1 | 240 | -144 |  |
| O=C(C[SiH3])C1C=C=CO1 | 271 | 164 |  |